Computed reactions, easiest found (electronic energies, gas phase; products apart)

# N/C=N/O

| product | barrier (kJ/mol) | reaction energy (kJ/mol) |
|---|---|---|
| N=CNO | 216 ± 1 | +25 ± 1 |
| N#CN.O | 271 ± 1 | -106 ± 1 |
| NCN=O | 330 ± 1 | +85 ± 1 |

* * *

# C=C(N)C1(C)NC1=O

| product | barrier (kJ/mol) | reaction energy (kJ/mol) |
|---|---|---|
| C=C(N)C(C)=N.[C-]#[O+] | 137 ± 9 | -79 ± 2 |
| CC1=C(N)COC1=N | 151 ± 9 | -131 ± 2 |
| C/C(N)=C(/C)N=C=O | 168 ± 2 | -146 ± 2 |
| C=C(N)C(=C)C(=N)O | 190 ± 2 | -82 ± 2 |
| C=C(N)C(C)N=C=O | 209 ± 2 | -130 ± 2 |
| C=C(N)C1(C)N=C1O | 308 ± 2 | +41 ± 2 |